Addition: 15 computed examples (electronic energies, gas phase; relative to separate molecules)

barrier, reaction energy in kJ/mol
B[C@@H](C)[C@H](N)O.C#CC(Br)=C=O → C[C@H](BC=C=C(Br)C=O)[C@H](N)O: 23 ± 4, -207 ± 4
CCNC(F)=S.C[C@@H]1NN[C@@H]1O → CCNC(F)([S-])[NH+]1NC(O)C1C: 34 ± 4, -11 ± 4
C/C(N)=C(\S)Br.CC1C=CC1=N → C[C@@H]1C[C@H]([C@@](C)(N)C(=S)Br)C1=N: 57 ± 4, -114 ± 4
C/C=N/N=C/Cl.NOC(P)=C=S → C/C=N/N(CCl)C(=S)C(=P)ON: 120 ± 4, -151 ± 4
O=C1CC=C1Cl.c1nnns1 → O=C1C=C[C@@]1(Cl)[C@@H]1NN=NS1: 192 ± 3, -22 ± 3
C=C(OC)PBr.NPF → COC(C)(NPF)PBr: 230 ± 3, -69 ± 3
CC(Cl)C1=CC1.O=NCCl → C[C@@H](Cl)[C@@H]1C[C@H]1O/N=C/Cl: 82 ± 3, -233 ± 3
CC1C=CC1=S.O=C(O)C1=NC1 → CC1=CC(C(O)(O)C2=NC2)C1=S: 171 ± 4, -45 ± 4
C/C(O)=C(\N)Cl.ClC1C=CNC1 → CC(=O)[C@@](N)(Cl)[C@@H]1C[C@@H](Cl)CN1: 84 ± 4, -137 ± 4
C=C.[OH+]=[Si-]Cl → CC/[O+]=[Si-]\Cl: 213 ± 2, -70 ± 1
CC(S)OC=N.N/N=C(/O)CCl → C[C@@H](S)O[C@@H](N)O/C(CCl)=N/N: 119 ± 4, -31 ± 4
CC(=O)N1SS1.NC1CBCS1 → C[C@@H](OB1CS[C@@H](N)C1)N1SS1: 46 ± 4, -192 ± 4
C=CCP(C)O.O=CCC(=S)Cl → C=CCP(C)OC(O)CC(=S)Cl: 152 ± 4, -55 ± 4
CC1C=CC1=S.O=C(O)C1=NC1 → C[C@@H]1C(=S)C[C@H]1N1C=C1C(=O)O: 139 ± 4, +22 ± 4
C#CCC(C)S.Cn1oc(N)nc1=S → C[C@@H](S)C=C=CS[C@H]1N=C(N)ON1C: 171 ± 4, 0 ± 4